Ring closure (ring of 5), calculated (gas phase, no zero-point energy; machine-learned potential)

barrier, reaction energy in kJ/mol
CC(O)C(=C=O)CON>>CC(O)C1=C([O-])[NH2+]OC1  33 ± 3  +29 ± 3
C=C(C)C(C)(N=C=S)ON>>C=C(C)C1(C)N=C([S-])[NH2+]O1  49 ± 3  +44 ± 3
Cc1cccc(C(=O)N=[N+]=[N-])c1>>Cc1cccc(-c2nnno2)c1  78 ± 4  +55 ± 4
C=C=CC(N)=C=N>>C=C1C=C(N)[C]N1  111 ± 2  -73 ± 2
C#CCc1cccc(C=[N+]=[N-])c1>>C#CCC1=CC=CC2=CN=NC21  147 ± 4  +72 ± 4
Cc1cccc(C=[N+]=[N-])c1>>CC1=CC2=CN=NC2C=C1  150 ± 3  +80 ± 3
COCc1cccc(C=[N+]=[N-])c1>>COCC1=CC=CC2=CN=NC21  150 ± 4  +76 ± 4
C#CCc1cccc(C=[N+]=[N-])c1>>C#CCC1=CC2=CN=NC2C=C1  151 ± 4  +78 ± 4
CCCc1cccc(C=[N+]=[N-])c1>>CCCC1=CC2=CN=NC2C=C1  151 ± 4  +81 ± 4
COCc1cccc(C=[N+]=[N-])c1>>COCC1=CC2=CN=NC2C=C1  153 ± 4  +84 ± 4
CC(C)(C)Cc1cccc(C=[N+]=[N-])c1>>CC(C)(C)CC1=CC2=CN=NC2C=C1  154 ± 4  +83 ± 4
CS(=O)(=O)Cc1cccc(C=[N+]=[N-])c1>>CS(=O)(=O)CC1=CC2=CN=NC2C=C1  155 ± 4  +88 ± 4